Easiest reactions found, calculated (gas phase, electronic energies; reactants and products apart; closed-shell steps only)

From C/C=C/N(Cl)C(=O)SC

| product | barrier (kJ/mol) | reaction energy (kJ/mol) | kind |
|---|---|---|---|
| CSC(=O)/N=C/C(C)Cl | 179 ± 9 | -108 ± 3 | [1,3] shift of a group |
| CSC(=O)C(C)/C=N/Cl | 226 ± 3 | -18 ± 3 | [1,3] shift of a group |
| C=C/C=N/C(=O)SC.Cl | 230 ± 9 | -41 ± 3 | loss of hydrogen chloride |

---

From C/C(=C(\O)CON)C(C)C

| product | barrier (kJ/mol) | reaction energy (kJ/mol) | kind |
|---|---|---|---|
| C=C(O)C(C)C(C)C.N=O | 193 ± 3 | 94 ± 3 |  |

---

From C1O[SiH2]1.CC(Cl)CCBr

| product | barrier (kJ/mol) | reaction energy (kJ/mol) | kind |
|---|---|---|---|
| CC(CCBr)CO[SiH2]Cl | 201 ± 9 | -322 ± 3 |  |
| CO[SiH2][C@H](CBr)[C@@H](C)Cl | 214 ± 3 | -173 ± 3 |  |
| CO[SiH2][C@H](Br)C[C@@H](C)Cl | 226 ± 3 | -181 ± 3 |  |

---

From OC1OCC[BH-]2[NH2+]C21

| product | barrier (kJ/mol) | reaction energy (kJ/mol) | kind |
|---|---|---|---|
| O=CC1[NH2+][BH-]1CCO | 160 ± 2 | 6 ± 2 |  |
| B1CCO1.N/C=C\O | 171 ± 2 | 52 ± 2 |  |
| O/C=C\NBCCO | 287 ± 2 | -46 ± 2 |  |
| NB1CCOC(O)C1 | 292 ± 3 | -177 ± 2 |  |
| O=COCC[BH-]1C[NH2+]1 | 323 ± 2 | -24 ± 2 |  |

---

From C=C=C(F)N(C)C(=O)C=C

| product | barrier (kJ/mol) | reaction energy (kJ/mol) | kind |
|---|---|---|---|
| C=C(CC=C=O)/C(F)=N/C | 124 ± 3 | -72 ± 3 | [3,3] sigmatropic shift |
| C#C/C(F)=N/C.C=CC=O | 296 ± 3 | 115 ± 3 |  |
| C=CC(=O)/N=C(\F)C(=C)C | 347 ± 3 | -124 ± 3 | [1,3] shift of a group |

---

From CC(C)O/C=C(/CN)C(=O)F

| product | barrier (kJ/mol) | reaction energy (kJ/mol) | kind |
|---|---|---|---|
| C=CC.NCC(C=O)C(=O)F | 203 ± 3 | 63 ± 3 | loss of propene |
| CC(C)O/C=C(\F)CN.[C-]#[O+] | 326 ± 3 | 105 ± 3 | loss of carbon monoxide |
| CC(C)O/C=C(/C=N)C=O.F | 340 ± 3 | 87 ± 3 | loss of hydrogen fluoride |

---

From C/C(N)=C/C(=S)Br

| product | barrier (kJ/mol) | reaction energy (kJ/mol) | kind |
|---|---|---|---|
| CC(=N)/C=C(\S)Br | 60 ± 2 | 56 ± 2 | [1,5] hydrogen shift |

---

From CC/C=C/C(C)C(N)=O

| product | barrier (kJ/mol) | reaction energy (kJ/mol) | kind |
|---|---|---|---|
| CC/C=C/C(C)C(=N)O | 198 ± 3 | 49 ± 3 | [1,3] hydrogen shift |
| C/C=C\CCC.N=C=O | 253 ± 3 | 76 ± 3 | loss of isocyanic acid |
| CC[C@H]1C[C@@H](C)C(=O)N1 | 318 ± 3 | -62 ± 3 |  |
| CC[C@H]1C[C@H](C)C(=O)N1 | 325 ± 3 | -60 ± 3 |  |
| CC[C@H]1C[C@H](C)C(=N)O1 | 339 ± 3 | 5 ± 3 |  |
| CC/C=C/CC.N=C=O | 359 ± 3 | 73 ± 3 | loss of isocyanic acid |

---

From C=C(C)C(P)CSC

| product | barrier (kJ/mol) | reaction energy (kJ/mol) | kind |
|---|---|---|---|
| C=C(C)C(=C)P.CS | 294 ± 3 | 81 ± 2 | loss of methanethiol |
| C=C(C)C=P.CSC | 298 ± 9 | 73 ± 2 |  |
| CC1(C)CSCC1P | 347 ± 9 | -85 ± 2 |  |

---

From C=C1C=C(O)CS1

| product | barrier (kJ/mol) | reaction energy (kJ/mol) | kind |
|---|---|---|---|
| C=C1CC(=O)CS1 | 273 ± 2 | -17 ± 2 | [1,3] hydrogen shift |
| Cc1cc(O)cs1 | 343 ± 2 | -53 ± 2 | [1,5] hydrogen shift |
| CC1=CC(=O)CS1 | 348 ± 2 | -64 ± 2 | [1,5] hydrogen shift |
| C=C(C=C=O)SC | 374 ± 2 | 71 ± 2 |  |

---

From CO[C@H]1C[C@](F)(OC)C[C@@H]1C

| product | barrier (kJ/mol) | reaction energy (kJ/mol) | kind |
|---|---|---|---|
| CO.COC1(F)CC=C(C)C1 | 306 ± 3 | 61 ± 3 | loss of methanol |

---

From C#CC(C)(OC)N(C)CC

| product | barrier (kJ/mol) | reaction energy (kJ/mol) | kind |
|---|---|---|---|
| C=C=C(C)N(C)CC.C=O | 165 ± 3 | 32 ± 3 | loss of formaldehyde |
| C.C#CC(C)=O.C/C=N/C | 394 ± 3 | 39 ± 3 |  |